Computed reactions, easiest found (gas phase, no zero-point energy; products apart; machine-learned potential)

{"reactant": "C/C=C(\\N(C)O)C(C)(C)NP", "reactions_kcal_mol": [{"product": "C=C/C(=N\\C)C(C)(C)NP.O", "barrier": 49.5, "reaction_energy": -25.2, "error": 2.1, "type": "loss of water"}]}